Addition: 25 computed examples (electronic energies, gas phase; relative to separate molecules; closed-shell steps only; machine-learned potential)

barrier, reaction energy in kJ/mol
- BC.N#CC1=CCC1 → CB[C@H]1CC[C@@H]1C#N: -5 ± 2, -152 ± 2
- FCCS.NC1=CCN[C]1 → NC1=CCNC1SCCF: -1 ± 3, -183 ± 3
- C1[SiH2]S1.OC#CC=S → OC=C=CS[SiH]1CS1: 61 ± 2, -219 ± 2
- BrC1=CCC1.C=P → PCC1(Br)C=CC1: 93 ± 2, -110 ± 2
- CS(=O)C1=CCC1.N → C[S+](O)[C-]1CCC1N: 93 ± 2, +32 ± 2
- CN=C1CPC1.N=CC(=O)C=O → C=NC1(C(O)(C=N)C=O)CPC1: 118 ± 4, -66 ± 4
- C=CC(=C)C.SC1=CCC1 → C/C=C(/C)CSC1=CCC1: 135 ± 3, -92 ± 3
- C#N.OB(O)C1=CCC1 → N=CC1CC=C1B(O)O: 152 ± 3, -73 ± 3
- C#CCC1=CCC1.O=CO → O=CO/C=C/CC1=CCC1: 155 ± 2, -111 ± 2
- C1=C(c2cccs2)CC1.O=CO → O=COC1C=C(C2=CCC2)SC1: 162 ± 4, +16 ± 4
- C#N.CC(=O)C1=CCC1 → CC(=O)C1(C=N)C=CC1: 163 ± 3, -22 ± 3
- COc1ccc(C2=CCC2)cc1.Cl → COc1ccc([C@H]2CC[C@@H]2Cl)cc1: 163 ± 4, -82 ± 4
- C=COC.CCC1=CCC1 → C/C=C1\CCC1CCOC: 164 ± 2, -98 ± 2
- FC1=CCC1.Oc1ccccc1 → O=C1C=CC=C[C@H]1[C@H]1CC[C@@H]1F: 165 ± 4, -44 ± 4
- CC(=O)OC1=CCC1.S → CC(=O)OC1(S)CCC1: 167 ± 3, -111 ± 3
- CS.O=CC1=CCC1 → CSC1(C=O)CCC1: 174 ± 2, -114 ± 2
- NC1=CCC1.c1ccoc1 → N[C@]1([C@H]2CC=CO2)C=CC1: 175 ± 3, -19 ± 3
- C1=C(c2ccncc2)CC1.CC(=O)O → C=C(O)OC1(c2ccncc2)CCC1: 187 ± 4, +55 ± 4
- C#N.CC(C)(C)C1=CCC1 → C=NC1CC=C1C(C)(C)C: 190 ± 3, -13 ± 3
- C1=C(C2CC2)CC1.c1cc[nH]c1 → C1=CC(C2(C3CC3)CCC2)C=N1: 192 ± 4, -36 ± 4
- FC(F)(F)C1=CCC1.S → FC(F)(F)C1(S)CCC1: 206 ± 3, -109 ± 3
- FC1=CCC1.c1ccncc1 → FC1(N2C=CC=CC2)C=CC1: 207 ± 4, +38 ± 3
- COO.NCC1=CCC1 → COO[C@H]1CC[C@@H]1CN: 215 ± 3, -104 ± 3
- ClC1=CCC1.NO → NO[C@H]1CC[C@@H]1Cl: 217 ± 2, -92 ± 2
- C=COC.CC1=CCC1 → CO[C@H](C)[C@H]1C=C(C)C1: 383 ± 3, -100 ± 2